Lowest calculated barriers found (electronic energies, gas phase; closed-shell steps only; ±2 kJ/mol)

Start: C=C1CCC(CCl)=N1

| product | barrier (kJ/mol) | reaction energy (kJ/mol) |
|---|---|---|
| C=C1CC/C(=C\Cl)N1 | 288 | 19 |
| CC1=NC(CCl)=CC1 | 313 | -12 |
| CC1=N/C(=C/Cl)CC1 | 369 | -16 |